Calculated barriers (electronic energies, gas phase; relative to separate molecules; machine-learned potential, ±4 kJ/mol)

reactant: CC(=O)[O:2][C:1](=O)Cc1ccc(F)cc1.[ClH:3]
product: CC(=O)[OH:2].O=[C:1](Cc1ccc(F)cc1)[Cl:3]
bonds: broken C1–O2, Cl3–H4; formed C1–Cl3, O2–H4
barrier: 126 kJ/mol